Calculated barriers (gas phase, electronic energies; relative to separate molecules; closed-shell steps only; machine-learned potential)

product, barrier (kJ/mol)

Start: CC#C[C@H](N)[C@@](C)(Cl)CC
CC#CC(N)/C(C)=C/C.Cl	204 ± 3
CC#C/C(N)=C(/C)CC.Cl	220 ± 3
C=C(Cl)CC.CC=C=CN	261 ± 3
C/C=C(/C)Cl.CC=C=CN	263 ± 3
C#CC.CCC(C)(Cl)C=N	318 ± 3
C/C=C1/N[C@@H]1[C@@](C)(Cl)CC	386 ± 3

Start: CP1CC=C(F)C1
C=CC1(F)CP1C	246 ± 9
C=C(F)C1CP1C	250 ± 9
C=PCCC(=C)F	282 ± 2
C=CC(F)CP=C	300 ± 2
CP1C=C=CC1.F	409 ± 2

Start: C=C1CN(C)C(C)(F)CO1
C=C1CN(C)C(=C)CO1.F	155 ± 3
C=C(F)COC(=C)CNC	295 ± 3
CN1CC(=O)CCC1(C)F	326 ± 9
C=C=CN(C)C(C)(F)CO	372 ± 3
CN1C[C@]2(C)C[C@@]1(F)CO2	385 ± 3

Start: C=CNC1=NC1.C[C@]1(O)N[C@@H]1S
C=CN.C[C@]1(OC2=NC2)N[C@@H]1S	213 ± 4
C[C@]1(O)N[C@@H]1SCCNC1=NC1	254 ± 4

Start: CSC1=CNC1N
CS/C(C=N)=C\N	54 ± 2
CS[C@]12CN1[C@@H]2N	309 ± 9
CS[C@]12CN[C@H]1N2	340 ± 2

Start: NC1(C(F)=S)CNPNC1=O
NC1(C(F)=S)CNPN=C1O	204 ± 3
O=C1NPNC[C@]12N[C@@]2(F)S	227 ± 3
N=PNCC(N)(C=O)C(F)=S	239 ± 3
N[C@]1(C(F)=S)CN2PN[C@@]21O	382 ± 3

Start: C#CC(=N)OC.FC1=C[C@H]2N[C@@H]12
COC1=C=C[C@@H]2[C@H]3N[C@H]3[C@]2(F)N1	109 ± 4
COC1=C=C[C@]2(F)[C@H](N1)[C@H]1N[C@H]12	122 ± 4
COC(N)=C=C[C@@]12C=C(F)[C@@H]1N2	251 ± 4

Start: NOC(=S)N=C1OCOCO1
NO/C1=N/C(=O)OCOCS1	177 ± 3
NO/C(S)=N/[C@]12OCO[C@H]1O2	222 ± 3

Start: CNCCCP.COC=C(O)O
CO.OC(O)=CCNCCCP	447 ± 4

Start: C=C1CC(C)(C)C1S
CC1(C)CC1(C)C=S	213 ± 2
C=C(C=S)CC(C)C	269 ± 2
C=C=C.CC(C)=CS	283 ± 3

Start: CC/C=C1\C(=S)C1(C)N=S
CCC1SN=C(C)C1=C=S	10 ± 9
CC/C=C1\C(=S)SN=C1C	25 ± 9
CC/C=C1\[C]SSN=C1C	30 ± 9

Start: CSC1CC=C(C)O1
CS[C@H]1C[C@@H]1C(C)=O	225 ± 9
CSC/C=C\C(C)=O	242 ± 2
CS/C=C\CC(C)=O	292 ± 2
CC(=O)C(C)CC=S	315 ± 2
CSC1C=C(C)OC1	363 ± 3